Isomers, calculated energies in kcal/mol (gas phase, electronic energies; best shapes found; machine-learned potential)

| isomer | energy |
|---|---|
| CO[C@]1(C=N)C[C@H]([SiH3])O1 | 0.0 |
| CO[C@]1(C=N)O[C@]1(C)[SiH3] | 1.1 ± 0.6 |
| C=C([SiH3])O/C(=C\N)OC | 2.2 ± 0.6 |
| C=C([SiH3])OC([C]N)OC | 32.9 ± 0.6 |

| isomer | energy |
|---|---|
| C=C/C(O)=N\C(=N)CC | 0.0 |
| C=C/C(O)=N\C1(N)CC1 | 19.9 ± 0.6 |
| C=C=C(O)/N=C(\N)CC | 22.0 ± 0.6 |
| CCC(=N)N1C(C)=C1O | 60.5 ± 0.6 |

| isomer | energy |
|---|---|
| C=C1C(=S)OC(=O)CC1C=N | 0.0 |
| C=C1C(=S)OC(=O)C/C1=N\C | 4.7 ± 0.8 |
| C=C1C(=S)OC(=O)CC12CN2 | 14.4 ± 0.8 |
| O=C1CC2(CN2)C(=C=S)CO1 | 25.1 ± 0.8 |
| C=[NH+][C-]1CC(=O)OC(=S)C1=C | 29.0 ± 0.8 |
| C=C(C(O)=S)C1(C=C=O)CN1 | 34.2 ± 0.8 |
| C=CC(=S)OC(=O)CC1=NC1 | 41.6 ± 0.8 |
| CC1=C([S-])OC(=O)CC12C=[NH+]2 | 57.8 ± 2.1 |

| isomer | energy |
|---|---|
| C=C/N=C1/BCCON1 | 0.0 |
| C=C1NC12BCCON2 | 21.9 ± 0.6 |
| C=C1[N-]C12BCCO[NH2+]2 | 50.2 ± 0.7 |